Easiest reactions found, calculated (gas phase, no zero-point energy; reactants and products apart; from a machine-learned potential)

CC(C)(S)C1C=CNC1
→ C1=CCNC1.CC(C)=S: reaction energy 25.4 ± 0.6 kcal/mol   activation energy 52.1 ± 0.6 kcal/mol
→ CC(C)(S)C1C[C]NC1: reaction energy 27.6 ± 0.6 kcal/mol   activation energy 64.1 ± 0.6 kcal/mol
→ CC1(C)S[C@@H]2CNC[C@@H]21: reaction energy -2.8 ± 0.6 kcal/mol   activation energy 64.6 ± 0.7 kcal/mol
→ C1=CCNC1.C=C(C)S: reaction energy 29.8 ± 0.6 kcal/mol   activation energy 69.0 ± 0.7 kcal/mol
→ C1=CNCC1.CC(C)=S: reaction energy 21.0 ± 0.6 kcal/mol   activation energy 71.2 ± 0.6 kcal/mol
→ C/C(=C\C=N)C(C)(C)S: reaction energy 6.6 ± 0.6 kcal/mol   activation energy 79.0 ± 0.6 kcal/mol
→ C=[NH+][CH-]/C=C\C(C)(C)S: reaction energy 39.6 ± 0.6 kcal/mol   activation energy 81.0 ± 2.1 kcal/mol

---

C[C@@]12O[C@@H]1C2=S.NSC(O)=C=O
→ C[C@H]1O[C@@H]1C(=S)OC(=C=O)SN: reaction energy -59.0 ± 0.8 kcal/mol   activation energy 33.4 ± 0.9 kcal/mol

---

ClC#CC1CNO1
→ C=N.O=CC#CCl: reaction energy -28.9 ± 0.5 kcal/mol   activation energy 38.1 ± 2.1 kcal/mol

---

BC1CC1(C)C.C=C(F)CN
→ CC1(C)C[C@@H]1BC[C@H](F)CN: reaction energy -34.8 ± 0.8 kcal/mol   activation energy 1.8 ± 0.8 kcal/mol